Computed reactions and their energies (gas phase, electronic energies; reactants and products apart; closed-shell steps only; ±0.5 kcal/mol)

C([CH:1]=[O:2])[OH:3].CP(C)C → C1[CH:1]([OH:2])[O:3]1.CP(C)C (exchange): broken O3–H4; formed C1–O3, O2–H4; reaction energy 18 kcal/mol

C[P:3](C)C.O=[CH:1]C[OH:2] → C[PH:3](C)(C)[C:1](=O)C[OH:2] (two become one): broken C1–H4, O2–H5; formed C1–P3, O2–H4, H5–P3; reaction energy 30 kcal/mol

CCC[CH:1]=[O:2].CP(C)[CH3:3] → CCC[CH:1]([OH:2])[CH2:3]P(C)C (addition): broken C3–H4; formed C1–C3, O2–H4; reaction energy -11 kcal/mol

CCC[CH:1]=[O:2].C[P:3](C)[CH3:4] → CCC[CH:1]([O:2][P:3](C)C)[CH3:4] (two become one): broken P3–C4; formed C1–C4, O2–P3; reaction energy -23 kcal/mol

CC[CH2:2][CH:1]=O.CP(C)[CH3:3] → CC[CH3:2].CP(C)[CH2:3][CH:1]=O (exchange): broken C1–C2, C3–H4; formed C1–C3, C2–H4; reaction energy 0 kcal/mol

C(=[CH2:3])[OH:4].CC#CC[CH:1]=[O:2] → CC#CC[CH:1]([OH:2])[CH2:3]C=[O:4] (addition): broken O4–H5; formed C1–C3, O2–H5; reaction energy -26 kcal/mol

CC#C[CH2:1]C=[O:2].O[CH:4]=[CH2:3] → CC#C/[CH:1]=C\[O:2][CH:4](O)[CH3:3] (addition): broken C1–H5; formed O2–C4, H5–C3; reaction energy -18 kcal/mol

O=CC[C:1]#C[CH3:2].O[CH:4]=[CH2:3] → O=CC[C:1](=C=[CH2:2])[CH2:3][CH2:4]O (addition): broken C2–H5; formed C1–C3, H5–C4; reaction energy -20 kcal/mol

C=C[OH:3].CC#CC[CH:1]=[O:2] → C=C[O:3][CH:1](CC#CC)[OH:2] (addition): broken O3–H4; formed C1–O3, O2–H4; reaction energy -14 kcal/mol

C(=[CH2:3])[OH:4].CC#CC[CH:1]=[O:2] → CC#CC[CH2:1][O:2][CH2:3]C=[O:4] (addition): broken O4–H5; formed C1–H5, O2–C3; reaction energy -11 kcal/mol

C(=[CH2:3])[OH:4].C[Si](C)(C)[C:1](C)=[O:2] → C[Si](C)(C)[C:1](C)([OH:2])[CH2:3]C=[O:4] (addition): broken O4–H5; formed C1–C3, O2–H5; reaction energy -23 kcal/mol

C[Si](C)(C)C([CH3:1])=[O:2].O[CH:4]=[CH2:3] → C[Si](C)(C)C(=[CH2:1])[O:2][CH2:3][CH2:4]O (addition): broken C1–H5; formed O2–C3, H5–C4; reaction energy -8 kcal/mol

C=C[OH:3].C[Si](C)(C)[C:1](=O)[CH3:2] → C=C[O:3][C:1](=O)[Si](C)(C)C.[CH4:2] (exchange): broken C1–C2, O3–H4; formed C1–O3, C2–H4; reaction energy -14 kcal/mol

C=[CH:3]O.C[Si](C)(C)[C:1](C)=[O:2] → C=[C:3](O)[C:1](C)([Si](C)(C)C)[OH:2] (addition): broken C3–H4; formed C1–C3, O2–H4; reaction energy -19 kcal/mol

C(=[CH2:3])[OH:4].CS(=O)C[CH:1]=[O:2] → CS(=O)C[CH:1]([OH:2])[CH2:3]C=[O:4] (addition): broken O4–H5; formed C1–C3, O2–H5; reaction energy -27 kcal/mol

C=C[OH:3].CS(=O)C[CH:1]=[O:2] → C=C[O:3][CH:1](CS(C)=O)[OH:2] (addition): broken O3–H4; formed C1–O3, O2–H4; reaction energy -13 kcal/mol

O=CCS([CH3:1])=[O:2].O[CH:4]=[CH2:3] → O=CC[S+]([CH2-:1])[O:2][CH:4](O)[CH3:3] (addition): broken C1–H5; formed O2–C4, H5–C3; reaction energy 6 kcal/mol

C(=[CH2:3])[OH:4].C[C:1](CCl)=[O:2] → C[C:1](CCl)([OH:2])[CH2:3]C=[O:4] (addition): broken O4–H5; formed C1–C3, O2–H5; reaction energy -22 kcal/mol

CC([CH2:1]Cl)=[O:2].O[CH:4]=[CH2:3] → C/C(=[CH:1]\Cl)[O:2][CH:4](O)[CH3:3] (addition): broken C1–H5; formed O2–C4, H5–C3; reaction energy -12 kcal/mol

ClCC([CH3:1])=[O:2].O[CH:4]=[CH2:3] → O[CH:4]([O:2]C(CCl)=[CH2:1])[CH3:3] (addition): broken C1–H5; formed O2–C4, H5–C3; reaction energy -12 kcal/mol

CC([CH2:1]Cl)=[O:2].O[CH:4]=[CH2:3] → C/C(=[CH:1]\Cl)[O:2][CH2:3][CH2:4]O (addition): broken C1–H5; formed O2–C3, H5–C4; reaction energy -3 kcal/mol

ClCC([CH3:1])=[O:2].O[CH:4]=[CH2:3] → O[CH2:4][CH2:3][O:2]C(CCl)=[CH2:1] (addition): broken C1–H5; formed O2–C3, H5–C4; reaction energy 0 kcal/mol

C(=[CH2:3])[OH:4].C[C:1](CCl)=[O:2] → C[CH:1](CCl)[O:2][CH2:3]C=[O:4] (addition): broken O4–H5; formed C1–H5, O2–C3; reaction energy -8 kcal/mol

CC(C)(C)[CH2:1]C=[O:2].O[CH:4]=[CH2:3] → CC(C)(C)/[CH:1]=C\[O:2][CH:4](O)[CH3:3] (addition): broken C1–H5; formed O2–C4, H5–C3; reaction energy -12 kcal/mol

C(=[CH2:3])[OH:4].CC(C)(C)C[CH:1]=[O:2] → CC(C)(C)C[CH2:1][O:2][CH2:3]C=[O:4] (addition): broken O4–H5; formed C1–H5, O2–C3; reaction energy -9 kcal/mol

CC(C)(C)[CH2:1]C=[O:2].O[CH:4]=[CH2:3] → CC(C)(C)/[CH:1]=C\[O:2][CH2:3][CH2:4]O (addition): broken C1–H5; formed O2–C3, H5–C4; reaction energy -2 kcal/mol

CC(C)(C)[CH2:2][CH:1]=O.O[CH:4]=[CH2:3] → CC(C)(C)[CH2:2][CH:4](O)[CH2:3][CH:1]=O (two become one): broken C1–C2; formed C1–C3, C2–C4; reaction energy -22 kcal/mol

CC(C)(C)[CH2:2][CH:1]=O.OC=[CH2:3] → CC(C)(C)[CH3:2].O=[CH:1]/[CH:3]=C/O (exchange): broken C1–C2, C3–H4; formed C1–C3, C2–H4; reaction energy -7 kcal/mol

C(=[CH2:3])[OH:4].C[C:1](c1ccco1)=[O:2] → C[C:1](c1ccco1)([OH:2])[CH2:3]C=[O:4] (addition): broken O4–H5; formed C1–C3, O2–H5; reaction energy -18 kcal/mol

C(=[CH2:3])[OH:4].CC(=O)c1c[cH:1][cH:2]o1 → CC(=O)C1=C[CH:1]([CH2:3]C=[O:4])[CH2:2]O1 (addition): broken O4–H5; formed C1–C3, C2–H5; reaction energy -12 kcal/mol

C(=[CH2:3])[OH:4].CC(=O)[c:1]1occ[cH:2]1 → CC(=O)[C@H:1]1OC=C[C@@H:2]1[CH2:3]C=[O:4] (addition): broken O4–H5; formed C1–H5, C2–C3; reaction energy -10 kcal/mol

O[CH:4]=[CH2:3].c1coc(C([CH3:1])=[O:2])c1 → O[CH2:4][CH2:3][O:2]C(c1ccco1)=[CH2:1] (addition): broken C1–H5; formed O2–C3, H5–C4; reaction energy -1 kcal/mol

CC(=O)[c:1]1cc[cH:2]o1.OC=[CH2:3] → CC(=O)[C:1]1(/[CH:3]=C\O)C=C[CH2:2]O1 (addition): broken C3–H4; formed C1–C3, C2–H4; reaction energy -2 kcal/mol

C=C[OH:3].C[C:1](C1CCC1)=[O:2] → C=C[O:3][C:1](C)(C1CCC1)[OH:2] (addition): broken O3–H4; formed C1–O3, O2–H4; reaction energy -9 kcal/mol

CC(=[O:1])[CH:2]1CCC1.O[CH:4]=[CH2:3] → CC([O:1][CH:4](O)[CH3:3])=[C:2]1CCC1 (addition): broken C2–H5; formed O1–C4, H5–C3; reaction energy -8 kcal/mol

C1CC(C([CH3:1])=[O:2])C1.O[CH:4]=[CH2:3] → O[CH:4]([O:2]C(C1CCC1)=[CH2:1])[CH3:3] (addition): broken C1–H5; formed O2–C4, H5–C3; reaction energy -10 kcal/mol

CC(=[O:1])[CH:2]1CCC1.O[CH:4]=[CH2:3] → CC([O:1][CH2:3][CH2:4]O)=[C:2]1CCC1 (addition): broken C2–H5; formed O1–C3, H5–C4; reaction energy 2 kcal/mol

C1CC(C([CH3:1])=[O:2])C1.O[CH:4]=[CH2:3] → O[CH2:4][CH2:3][O:2]C(C1CCC1)=[CH2:1] (addition): broken C1–H5; formed O2–C3, H5–C4; reaction energy 0 kcal/mol

C=C[OH:3].O=[C:1](C1CCC1)[CH3:2] → C=C[O:3][C:1](=O)C1CCC1.[CH4:2] (exchange): broken C1–C2, O3–H4; formed C1–O3, C2–H4; reaction energy -10 kcal/mol

C(=[CH2:3])[OH:4].NC[CH:1]=[O:2] → NC[CH:1]([OH:2])[CH2:3]C=[O:4] (addition): broken O4–H5; formed C1–C3, O2–H5; reaction energy -25 kcal/mol

C(=[CH2:1])[OH:2].NCC=O → C([CH3:1])=[O:2].NCC=O (hydrogen shift, carried by another molecule): broken O2–H3; formed C1–H3; reaction energy -9 kcal/mol

N[CH2:1]C=[O:2].O[CH:4]=[CH2:3] → N/[CH:1]=C\[O:2][CH:4](O)[CH3:3] (addition): broken C1–H5; formed O2–C4, H5–C3; reaction energy -17 kcal/mol

C=C[OH:3].NC[CH:1]=[O:2] → C=C[O:3][CH:1](CN)[OH:2] (addition): broken O3–H4; formed C1–O3, O2–H4; reaction energy -12 kcal/mol

N[CH2:1]C=[O:2].O[CH:4]=[CH2:3] → N/[CH:1]=C\[O:2][CH2:3][CH2:4]O (addition): broken C1–H5; formed O2–C3, H5–C4; reaction energy -8 kcal/mol

O=CC[NH2:1].O[CH:3]=[CH2:2] → O=CC[NH:1][CH:3](O)[CH3:2] (addition): broken N1–H4; formed N1–C3, H4–C2; reaction energy -24 kcal/mol

C#CC[C:1](C)=[O:2].C(=[CH2:3])[OH:4] → C#CC[C:1](C)([OH:2])[CH2:3]C=[O:4] (addition): broken O4–H5; formed C1–C3, O2–H5; reaction energy -21 kcal/mol

C(=[CH2:3])[OH:4].CC(=O)C[C:1]#[CH:2] → CC(=O)C[C:1](=[CH2:2])[CH2:3]C=[O:4] (addition): broken O4–H5; formed C1–C3, C2–H5; reaction energy -46 kcal/mol

C(=[CH2:3])[OH:4].CC(=O)C[C:1]#[CH:2] → CC(=O)C/[CH:1]=[CH:2]/[CH2:3]C=[O:4] (addition): broken O4–H5; formed C1–H5, C2–C3; reaction energy -45 kcal/mol

CC(=O)[CH2:1]C#[CH:2].O[CH:4]=[CH2:3] → CC(=O)[CH:1]=C=[CH:2][CH2:3][CH2:4]O (addition): broken C1–H5; formed C2–C3, H5–C4; reaction energy -26 kcal/mol

C=C[OH:3].CC(=O)C[C:1]#[CH:2] → C=C[O:3][C:1](CC(C)=O)=[CH2:2] (addition): broken O3–H4; formed C1–O3, C2–H4; reaction energy -31 kcal/mol

C(=[CH2:3])[OH:4].CP(C)C[CH:1]=[O:2] → CP(C)C[CH:1]([OH:2])[CH2:3]C=[O:4] (addition): broken O4–H5; formed C1–C3, O2–H5; reaction energy -22 kcal/mol

C=C[OH:3].CP(C)C[CH:1]=[O:2] → C=C[O:3][CH:1](CP(C)C)[OH:2] (addition): broken O3–H4; formed C1–O3, O2–H4; reaction energy -10 kcal/mol

C(=[CH2:3])[OH:4].CP(C)C[CH:1]=[O:2] → CP(C)C[CH2:1][O:2][CH2:3]C=[O:4] (addition): broken O4–H5; formed C1–H5, O2–C3; reaction energy -8 kcal/mol